[R]C=CC=C with silane (addition): calculated barriers against R (gas phase, electronic energies; relative to separate molecules; closed-shell steps only; lowest routes found)

R = cyanomethyl: C=C/C=C/CC#N.[SiH4] → C=CC([SiH3])CCC#N

barrier, reaction energy (kcal/mol)
R = amino, 53.5 ± 0.5, -20.1 ± 0.4
R = cyanomethyl, 54.7 ± 0.6, -26.4 ± 0.6
R = phenoxy, 58.0 ± 0.8, -24.8 ± 0.8
R = fluoromethyl, 58.3 ± 0.5, -26.4 ± 0.5
R = acetamido, 65.1 ± 0.6, -22.5 ± 0.6